Isomers, calculated energies in kJ/mol (gas phase, electronic energies; best shapes found; ±3 kJ/mol)

isomer,energy
CO[C@]1(Cl)CCO[C@@H]1O,0
COCCC(=O)C(O)Cl,6
CO[C@]1([C@H](O)Cl)CCO1,66